Calculated reactions (gas phase, electronic energies; ±0.8 kcal/mol)

reactant: CCC(Br)(CC)OC(C)=C=O
product: Br.C/C=C(/CC)OC(C)=C=O
barrier: 36.6 kcal/mol

reactant: CCC(Br)(CC)OC(C)=C=O
product: C/C=C(/Br)CC.CC(=O)C=O
barrier: 47.2 kcal/mol

reactant: CCC(Br)(CC)OC(C)=C=O
product: C/C=C(\Br)CC.CC(=O)C=O
barrier: 47.2 kcal/mol

reactant: CCC(Br)(CC)OC(C)=C=O
product: C=C=C=O.CCC(O)(Br)CC
barrier: 78.1 kcal/mol